Computed reactions and their energies (gas phase, electronic energies; products apart; closed-shell steps only; machine-learned potential)

C=C[CH:1](CC)[O:2][CH2:3]/C=[CH:4]/OC(C)=O>>C=C[C:1](CC)=[O:2].CC(=O)O[CH2:4]C=[CH2:3]
broken C1-H5, O2-C3; formed C4-H5
reaction energy -2 ± 2 kJ/mol

CC[CH:2](C=[CH2:1])[O:3][CH2:4]/C=C/OC(C)=O>>CC(=O)O/C=C/[CH:4]=[O:3].CC/[CH:2]=C\[CH3:1]
broken C2-O3, C4-H5; formed C1-H5
reaction energy 5 ± 2 kJ/mol

C=[CH:1][CH:2](CC)[O:3]C/C=C/OC(C)=O>>C=[C:1]=[CH:2]CC.CC(=O)O/C=C/C[OH:3]
broken C1-H4, C2-O3; formed O3-H4
reaction energy 114 ± 2 kJ/mol

CN(C)/C=C/[CH2:4][O:3][CH:2](C=[CH2:1])C1CC1>>C(/[CH3:1])=[CH:2]\C1CC1.CN(C)/C=C/[CH:4]=[O:3]
broken C2-O3, C4-H5; formed C1-H5
reaction energy -26 ± 4 kJ/mol

C=C[CH:1]([O:2]C/C=C/N(C)C)[CH:3]1CC1>>C=C[CH:1]=[C:3]1CC1.CN(C)/C=C/C[OH:2]
broken C1-O2, C3-H4; formed O2-H4
reaction energy 92 ± 4 kJ/mol

C=CC(C)OC/C=[CH:1]/[N+:2](=O)[O-:3]>>C=CC(C)OC/C=[CH:1]/[O:3][N:2]=O
broken C1-N2; formed C1-O3
reaction energy 9 ± 3 kJ/mol

C=CC(C)OC/C=[CH:1]/[N+](=O)[O-:2]>>C=CC(C)OCC=[C:1]=[N+]([O-])[OH:2]
broken C1-H3; formed O2-H3
reaction energy 170 ± 3 kJ/mol

C[CH:2](C=[CH2:1])[O:3][CH2:4]/C=C/c1ccc(C#N)cc1>>C/[CH:2]=C/[CH3:1].N#Cc1ccc(/C=C/[CH:4]=[O:3])cc1
broken C2-O3, C4-H5; formed C1-H5
reaction energy 4 ± 5 kJ/mol

C=C[CH:1](C=C)[O:2][CH2:3]/C=[CH:4]\F>>C=C[C:1](C=C)=[O:2].F[CH2:4]C=[CH2:3]
broken C1-H5, O2-C3; formed C4-H5
reaction energy -4 ± 3 kJ/mol

C=C[CH:2](C=[CH2:1])OC/[CH:3]=[CH:4]\F>>C=C[C:2]1=C[CH2:1][CH:4](F)[CH2:3]CO1
broken C2-H5; formed C1-C4, C3-H5
reaction energy -132 ± 3 kJ/mol

F/C=C\COC([CH:2]=[CH2:1])[CH:3]=[CH2:4]>>F/C=C\CO[C@@H]1[C@@H:2]2[CH2:1][CH2:4][C@H:3]12
formed C1-C4, C2-C3
reaction energy 44 ± 3 kJ/mol

C=CC[O:1][CH2:2]/C=C\[OH:3]>>C(C=[O:3])=[CH2:2].C=CC[OH:1]
broken O1-C2, O3-H4; formed O1-H4
reaction energy 36 ± 1 kJ/mol

O/C=C\[CH2:4][O:3][CH2:2]C=[CH2:1]>>C([CH3:1])=[CH2:2].O/C=C\[CH:4]=[O:3]
broken C2-O3, C4-H5; formed C1-H5
reaction energy 10 ± 1 kJ/mol

O/[CH:4]=[CH:3]\COC[CH:2]=[CH2:1]>>O[C@@H:4]1[CH2:1][C@@H:2]2COC[C@@H:3]21
formed C1-C4, C2-C3
reaction energy -53 ± 1 kJ/mol

C=CC[O:1][CH2:2]/[CH:3]=C\O>>C=CC[OH:1].OC=[C:3]=[CH2:2]
broken O1-C2, C3-H4; formed O1-H4
reaction energy 140 ± 1 kJ/mol